Hydrogen transfer between molecules, calculated reaction energy and barrier (gas phase, electronic energies; relative to separate molecules; products in contact; closed-shell steps only; ±9 kJ/mol)

reaction energy, barrier in kJ/mol
- C=C/N=C1\CN1.NN1OON2CN12 → C=C[N-]C1CN1.NN1OON2C=[N+]12: +207, 260
- CCC(N)NS.O=CC(=O)C=O → CCC(N)N[S-].O=CC(=[OH+])C=O: +15, 90
- Cc1ccnnc1N.[NH-]C1=C=CP=[NH+]1 → Cc1ccn[n-]c1=N.N=C1C=CP=[NH+]1: -87, -8
- C=C(S)[SiH2]C.OC1=NNCO1 → C[SiH2]C(C)=[SH+].OC1=N[N-]CO1: +142, 186